Loss of acetone, calculated (gas phase, no zero-point energy; products apart; closed-shell steps only; machine-learned potential, ±0.7 kcal/mol)

barrier, reaction energy in kcal/mol
- C=CC(C)(C=N)OC(C)C → C/C=C(/C)C=N.CC(C)=O: 43.1, -5.4
- C=CC(C)(C=N)OC(C)C → C/C=C(\C)C=N.CC(C)=O: 45.1, -6.5
- C=CC(C)(C=N)OC(C)C → C=C/C(C)=C\N.CC(C)=O: 49.8, -3.4
- C=C/C(=C(/C)N)C(C)(C)O → C=C/C=C(/C)N.CC(C)=O: 61.2, 3.8